Lowest calculated barriers found (electronic energies, gas phase; reactants and products apart; closed-shell steps only; ±0.02 eV)

Start: CC1(Br)C=N1.FCOC[SiH3]

| product | barrier (eV) | reaction energy (eV) |
|---|---|---|
| CC1=NC1.FCOC[SiH2]Br | 0.95 | -1.67 |

Start: C/N=C1\C(C)CN1C

| product | barrier (eV) | reaction energy (eV) |
|---|---|---|
| C=CC.CN=C=NC | 2.63 | 0.87 |
| CC1CN=C1N(C)C | 3.55 | 0.10 |
| CNC1=C(C)CN1C | 3.88 | 0.69 |